Easiest reactions found, calculated (gas phase, electronic energies; products apart; closed-shell steps only; ±0.6 kcal/mol)

product, barrier, reaction energy (kcal/mol)

# COP(C)(=O)OCCC(C)=O
C=P(O)(OC)OCCC(C)=O	66.9	+43.7  ([1,3] hydrogen shift)
C=C(O)CCOP(C)(=O)OC	70.0	+13.8  ([1,3] hydrogen shift)
COP12(C)OCC(O1)C(C)O2	78.8	+24.9
C.COP(C)(=O)OCC=C=O	92.7	+28.1  (loss of methane)
# COP(=O)(CCl)OC
COP(O)(=CCl)OC	62.2	+41.8  ([1,3] hydrogen shift)
COP1(O)(CCl)CO1	66.8	+46.5
COCP(=O)(Cl)OC	67.6	+10.9
COP1(Cl)(OC)CO1	69.2	+43.0
CO.CO/[P+]([O-])=C/Cl	73.5	+73.4  (loss of methanol)
CO.CO/[P+]([O-])=C\Cl	74.0	+73.4  (loss of methanol)
COP([O-])(=CCl)[OH+]C	74.6	+65.9  ([1,3] hydrogen shift)
C=O.CO[PH](=O)CCl	94.8	+45.4  (loss of formaldehyde)
# COP(C)(=O)OCC(F)(F)F
COP1(C)(O)OC1C(F)(F)F	57.5	+46.5
CP1(O)(OCC(F)(F)F)CO1	67.3	+47.3
C=P(O)(OC)OCC(F)(F)F	67.3	+43.4  ([1,3] hydrogen shift)
COP(C)(=O)OC=C(F)F.F	80.0	+34.7  (loss of hydrogen fluoride)
COP(C)(=O)OC(F)(F)CF	86.2	+6.8
COP1(C)(F)OCC(F)(F)O1	88.3	+0.3
# COP(=O)(CF)OC
COP(O)(=CF)OC	66.1	+48.5  ([1,3] hydrogen shift)
COP1(O)(CF)CO1	67.1	+45.5
COP1(F)(OC)CO1	69.6	+19.3
CO.CO/[P+]([O-])=C\F	80.7	+77.9  (loss of methanol)
C=O.CO[PH](=O)CF	95.5	+46.1  (loss of formaldehyde)
# COP(=O)(CC=O)OC
COP(=O)(/C=C\O)OC	52.5	-0.3  ([1,3] hydrogen shift)
COP(O)(=CC=O)OC	56.0	+28.1  ([1,3] hydrogen shift)
COP1(O)(CC=O)CO1	69.4	+48.4
# COP(=O)(COC(C)=O)OC
C=C1OCP(O)(OC)(OC)O1	52.7	+29.8
COP(O)(=COC(C)=O)OC	64.5	+41.5  ([1,3] hydrogen shift)
COP1(O)(COC(C)=O)CO1	70.0	+46.6
CO.CO/[P+]([O-])=C/OC(C)=O	79.9	+75.8  (loss of methanol)
C.COP1(=O)OC1OC(C)=O	90.5	+35.3  (loss of methane)
# COP(C)(=O)OCCF
C=CF.COP(C)(=O)O	50.1	+13.0
COP1(C)(O)OC1CF	59.6	+45.1
COP1(C)(O)OCC1F	64.8	+42.0
CP1(O)(OCCF)CO1	65.9	+49.1
C=COP(C)(=O)OC.F	66.4	+10.9  (loss of hydrogen fluoride)
C=P(O)(OC)OCCF	66.5	+43.8  ([1,3] hydrogen shift)
COP1(C)(F)OCCO1	77.4	+3.3
# COC(=O)CP(=O)(OC)OC
CO/C(O)=C/P(=O)(OC)OC	57.2	+11.2  ([1,3] hydrogen shift)
COP1(O)(OC)COC(=O)C1	68.5	+36.5
C=C=O.COP(=O)(OC)OC	70.1	+21.6  (loss of ketene)
COC1(O)COP(=O)(OC)C1	86.2	+9.9